Lowest calculated barriers found (gas phase, no zero-point energy; reactants and products apart; closed-shell steps only; from a machine-learned potential)

Reactions of COCCSCC(=O)O
→ O=C=O.[CH2-][SH+]CCOC: Ea = 55 ± 1 kcal/mol, ΔE = 50 ± 1 kcal/mol  (loss of carbon dioxide)
→ C=C(O)O.COCC=S: Ea = 56 ± 1 kcal/mol, ΔE = 47 ± 1 kcal/mol
→ C=CSCC(=O)O.CO: Ea = 70 ± 1 kcal/mol, ΔE = 17 ± 1 kcal/mol  (loss of methanol)
→ COCCSC=C(O)O: Ea = 76 ± 1 kcal/mol, ΔE = 17 ± 1 kcal/mol  ([1,3] hydrogen shift)
→ COC1CSCC1(O)O: Ea = 85 ± 1 kcal/mol, ΔE = 3 ± 1 kcal/mol

* * *

Reactions of CN/C=C/CF.O=C(Cl)C1=NOO1
→ CN(/C=C/CF)C(O)(Cl)C1=NOO1: Ea = 31 ± 1 kcal/mol, ΔE = -8 ± 1 kcal/mol  (addition)
→ C/N=C\[C@H](CF)[C@](O)(Cl)C1=NOO1: Ea = 32 ± 1 kcal/mol, ΔE = -9 ± 1 kcal/mol  (addition)
→ CN[C@H](/C=C\F)O[C@H](Cl)C1=NOO1: Ea = 32 ± 1 kcal/mol, ΔE = 2 ± 1 kcal/mol  (addition)

* * *

Reactions of FCC1C=C1OC(F)(F)F
→ FC/C=C\[C]OC(F)(F)F: Ea = 31 ± 1 kcal/mol, ΔE = 10 ± 1 kcal/mol  (ring opening)
→ FC/C=C/[C]OC(F)(F)F: Ea = 43 ± 1 kcal/mol, ΔE = 13 ± 1 kcal/mol  (ring opening)
→ C=C(/C=C/F)OC(F)(F)F: Ea = 47 ± 2 kcal/mol, ΔE = -38 ± 1 kcal/mol
→ C=C/C(=C\F)OC(F)(F)F: Ea = 51 ± 1 kcal/mol, ΔE = -33 ± 1 kcal/mol
→ C#CC(CF)OC(F)(F)F: Ea = 59 ± 2 kcal/mol, ΔE = -19 ± 1 kcal/mol
→ C=C/C=C(\F)OC(F)(F)F: Ea = 72 ± 1 kcal/mol, ΔE = -36 ± 1 kcal/mol
→ FCC1C=C1F.O=C(F)F: Ea = 74 ± 1 kcal/mol, ΔE = 14 ± 1 kcal/mol
→ C=C1C=C1OC(F)(F)F.F: Ea = 76 ± 1 kcal/mol, ΔE = 14 ± 1 kcal/mol  (loss of hydrogen fluoride)

* * *

Reactions of C[C@H](F)[C@]1(F)CN1N
→ C[C@H](F)[C@@](C)(F)N=N: Ea = 42 ± 1 kcal/mol, ΔE = -21 ± 1 kcal/mol
→ C[C@H](F)[C@]1(F)[CH-]N1[NH3+]: Ea = 61 ± 1 kcal/mol, ΔE = 54 ± 1 kcal/mol  ([1,3] hydrogen shift)
→ C[C@H](F)[C@]1(F)C=N1.N: Ea = 69 ± 1 kcal/mol, ΔE = -3 ± 1 kcal/mol  (loss of ammonia)

* * *

Reactions of CCC(F)=C=N.CCCC(S)S
→ CCC[C@H](S)SC(=N)[C@H](F)CC: Ea = 39 ± 1 kcal/mol, ΔE = -42 ± 1 kcal/mol  (addition)

* * *

Reactions of C=CCCSCC#N
→ CC1CCSC=C=N1: Ea = 55 ± 1 kcal/mol, ΔE = 17 ± 1 kcal/mol
→ C=C=N.C=CCC=S: Ea = 56 ± 1 kcal/mol, ΔE = 46 ± 1 kcal/mol
→ N#CC1CCCCS1: Ea = 82 ± 1 kcal/mol, ΔE = -22 ± 1 kcal/mol
→ C=CC1CSCC1=N: Ea = 90 ± 1 kcal/mol, ΔE = -4 ± 1 kcal/mol